Computed reactions and barriers (gas phase, electronic energies; relative to separate molecules)

CC1=CCCN([CH3:2])C1=[CH2:1]>>CC1=CCC[N+](=[CH2:2])[C-]1[CH3:1]
broken C2–H3; formed C1–H3
barrier 207 ± 3 kJ/mol, ΔE +98 ± 3 kJ/mol

C=C1C(C)=C[CH2:1]C[N:2]1C>>C=C1[C-](C)C=[CH:1]C[NH+:2]1C
broken C1–H3; formed N2–H3
barrier 261 ± 3 kJ/mol, ΔE +188 ± 3 kJ/mol

CC1=C[CH2:2]CN(C)C1=[CH2:1]>>CC1=C([CH3:1])N(C)C[CH:2]=C1
broken C2–H3; formed C1–H3
barrier 317 ± 3 kJ/mol, ΔE +15 ± 3 kJ/mol

CC1=C[CH2:2][CH2:3][N:4](C)C1=[CH2:1]>>CC(=C/[CH:2]=[CH2:3])/C([CH3:1])=[N:4]/C
broken C2–H5, C3–N4; formed C1–H5
barrier 342 ± 3 kJ/mol, ΔE +65 ± 3 kJ/mol

CC1[CH:1]=[C:2]1OO.O=C[C:4]#CN=[CH2:3]>>C[C@H]1[C@@H:1]2[C@@:2]1(OO)[CH2:3]N=C=[C:4]2C=O
formed C1–C4, C2–C3
barrier 66 ± 4 kJ/mol, ΔE -265 ± 4 kJ/mol

C1=[CH:1][C@@H:2]2C[C@@H](O[CH2:3]2)[CH:4]=1>>C(#[CH:1])[CH2:4]C1C[CH:2]=[CH:3]O1
broken C1–C2, C3–H5; formed C4–H5
barrier 227 ± 8 kJ/mol, ΔE -83 ± 2 kJ/mol

C1=[C:1]=[CH:2][C@H]2CO[C@@H]1[CH2:3]2>>C1=[CH:1][C@H:2]2[C@H]3CO[C@@H]1[C@H:3]32
broken C3–H4; formed C1–H4, C2–C3
barrier 305 ± 2 kJ/mol, ΔE -149 ± 2 kJ/mol

C1=C[C@H]2C[O:1][C@H:2](C2)[CH:3]=1>>C1=CC(C[OH:1])C[CH:2]=[C:3]=1
broken O1–C2, C3–H4; formed O1–H4
barrier 305 ± 2 kJ/mol, ΔE +99 ± 2 kJ/mol